Computed reactant, transition state and product (gas phase, no zero-point energy; from a machine-learned potential, ±3 kJ/mol)

C/N=C(/[SiH2]C)C(=O)ON → C/N=C\C(=O)ON[SiH2]C

Reactant (Å):
C -2.200 0.099 1.467
N -1.479 0.346 0.229
C -0.518 -0.413 -0.127
Si 0.354 0.065 -1.733
C 0.868 1.847 -1.656
C -0.128 -1.664 0.627
O -0.825 -2.630 0.743
O 1.129 -1.703 1.159
N 1.836 -0.466 0.959
H -2.240 1.033 2.025
H -3.223 -0.173 1.213
H -1.773 -0.687 2.093
H -0.599 -0.161 -2.836
H 1.508 -0.842 -1.926
H 0.000 2.460 -1.420
H 1.277 2.176 -2.611
H 1.619 2.000 -0.882
H 2.738 -0.780 0.615
H 1.993 -0.126 1.904

Transition state (Å), 243 kJ/mol above it:
C -2.222 0.264 2.446
N -1.666 0.797 1.208
C -0.972 0.043 0.443
Si 1.376 -0.280 -1.809
C 1.248 1.535 -2.112
C -0.733 -1.397 0.594
O -1.401 -2.382 0.522
O 0.732 -1.694 0.361
N 1.427 -0.488 0.032
H -1.917 0.906 3.272
H -3.310 0.318 2.380
H -1.921 -0.768 2.645
H 0.254 -1.099 -2.257
H 2.669 -0.846 -2.230
H 0.267 1.882 -1.792
H 1.378 1.756 -3.171
H 2.012 2.088 -1.563
H 2.329 -0.532 0.502
H 0.792 0.279 0.374

Product (Å), at -32 kJ/mol:
C -1.822 -0.043 2.991
N -1.972 0.615 1.706
C -1.536 0.058 0.655
Si 1.263 -0.151 -2.047
C 2.142 1.457 -2.328
C -0.954 -1.333 0.584
O -1.508 -2.315 0.982
O 0.262 -1.467 -0.020
N 0.865 -0.195 -0.337
H -1.519 0.706 3.719
H -2.796 -0.423 3.296
H -1.112 -0.871 3.000
H -0.032 -0.219 -2.744
H 2.094 -1.299 -2.461
H 1.512 2.303 -2.058
H 2.409 1.555 -3.380
H 3.064 1.513 -1.749
H 1.623 -0.089 0.325
H -1.642 0.578 -0.292

Bond lengths, start to saddle to product (Å; atoms in order): C3–Si4 1.89, 3.27, 3.90; N9–H19 1.02, 1.05, 2.62; C3–H19 3.24, 1.78, 1.08; Si4–N9 3.12, 1.85, 1.76